Isomers, calculated energies in kJ/mol (gas phase, no zero-point energy; best shapes found; ±2 kJ/mol)

C=C1C/C(=N\O)ON1  0
C=C(C/C=N\O)N=O  53
C=C1CON=CON1  70
C=C1CC(N=O)ON1  77